Easiest reactions found, calculated (electronic energies, gas phase; reactants and products apart; closed-shell steps only)

# C=CN(O)C(O)CO
  C/C=[N+](\[O-])C(O)CO   reaction energy -0.42 ± 0.02 eV; activation energy 1.40 ± 0.03 eV
  C/C=N\O.O=CCO   reaction energy 0.06 ± 0.02 eV; activation energy 1.92 ± 0.02 eV
  C[C@@H]1OC[C@@H](O)N1O   reaction energy -0.49 ± 0.02 eV; activation energy 2.00 ± 0.03 eV
  C=CNO.O=CCO   reaction energy 0.69 ± 0.02 eV; activation energy 2.03 ± 0.02 eV
  C/C=N/O.O/C=C\O   reaction energy 0.37 ± 0.02 eV; activation energy 2.28 ± 0.03 eV
  C[C@@H]1OC[C@H](O)N1O   reaction energy -0.51 ± 0.02 eV; activation energy 2.35 ± 0.02 eV
  C=C=NC(O)CO.O   reaction energy -0.75 ± 0.02 eV; activation energy 2.99 ± 0.02 eV

* * *

# CCB1NN1.FCCBr
  CC[B-]1(Br)N[NH+]1CCF   reaction energy -2.02 ± 0.03 eV; activation energy 1.72 ± 0.03 eV
  C=CF.CC[B-]1(Br)N[NH2+]1   reaction energy -0.99 ± 0.03 eV; activation energy 2.38 ± 0.03 eV
  CC.FC(CBr)B1NN1   reaction energy 0.32 ± 0.03 eV; activation energy 2.51 ± 0.03 eV
  CCB1NN1CCBr.F   reaction energy -0.41 ± 0.03 eV; activation energy 2.85 ± 0.03 eV

* * *

# N#C/C(=C\Cl)C(S)ON
  N#C/C(=C/ON)C(S)Cl   reaction energy -0.05 ± 0.03 eV; activation energy 1.94 ± 0.03 eV
  N#C/C(C=S)=C\Cl.NO   reaction energy 0.61 ± 0.03 eV; activation energy 1.98 ± 0.03 eV
  N=C1SC(ON)/C1=C/Cl   reaction energy 0.29 ± 0.03 eV; activation energy 2.81 ± 0.03 eV
  N#C/C(CCl)=C(/S)ON   reaction energy -0.18 ± 0.03 eV; activation energy 3.15 ± 0.03 eV

* * *

# CCPC1(C)CN1
  CC/P=C(\C)CN   reaction energy -0.44 ± 0.02 eV; activation energy 2.05 ± 0.02 eV
  CC/P=C(/C)CN   reaction energy -0.41 ± 0.02 eV; activation energy 2.11 ± 0.02 eV
  [CH2-]/[NH+]=C(\C)PCC   reaction energy 0.72 ± 0.02 eV; activation energy 2.14 ± 0.02 eV
  C=C(C)NPCC   reaction energy -0.92 ± 0.02 eV; activation energy 2.62 ± 0.09 eV
  C=C(CN)PCC   reaction energy -0.35 ± 0.02 eV; activation energy 2.82 ± 0.02 eV
  CCP/C(C)=N/C   reaction energy -0.47 ± 0.02 eV; activation energy 2.92 ± 0.02 eV
  CCP/C(C)=N\C   reaction energy -0.46 ± 0.02 eV; activation energy 2.93 ± 0.02 eV
  C.CCPC1=NC1   reaction energy 1.04 ± 0.02 eV; activation energy 4.56 ± 0.02 eV

* * *

# CC(=O)CC1C[O+]1C(C)(C)C
  CC1=[O+]C(COC(C)(C)C)C1   reaction energy 0.13 ± 0.02 eV; activation energy 0.67 ± 0.02 eV

* * *

# C1=NOCCC=1CC1NO1
  C=C(C#N)CC1NO1.C=O   reaction energy -2.37 ± 0.03 eV; activation energy 0.15 ± 0.03 eV